Calculated relative energies of isomers, kcal/mol (electronic energies, gas phase; best shapes found; from a machine-learned potential)

| isomer | energy |
|---|---|
| C=C1C#C/N=C(/C)CCC1 | 0.0 |
| C=CC#C/C=N/C1(C)CC1 | 13.9 ± 0.7 |
| CC1=NC#CC2(CC1)CC2 | 20.3 ± 0.7 |
| C=C/C(C)=N\C=C=C1CC1 | 23.5 ± 0.7 |
| CC1(N=C=C=C2CC2)CC1 | 37.3 ± 0.7 |

| isomer | energy |
|---|---|
| CC[C@@H](C)C[Si@H](O)Cl | 0.0 |
| CC[C@@H](C)C[Si@@H](O)Cl | 0.3 ± 0.6 |
| CC[C@H](Cl)[C@H](C)[SiH2]O | 40.4 ± 0.6 |
| CC(CCl)CC[SiH2]O | 41.6 ± 0.6 |
| CC[C@H]([SiH2]O)[C@@H](C)Cl | 41.6 ± 0.6 |
| CC[C@@H](C)[C@@H](Cl)[SiH2]O | 42.3 ± 0.6 |

| isomer | energy |
|---|---|
| C=CN1CC(=O)C(=C)O1 | 0.0 |
| C=C1OCC=NOC1=C | 13.7 ± 0.6 |
| C#CC(=C)OC/C=N\O | 29.4 ± 0.6 |
| C1OC2=C3CN(O3)C1C2 | 77.2 ± 0.7 |

| isomer | energy |
|---|---|
| C=N[C@@]1(OC)CPO[C@H]1CO | 0.0 |
| COC1(CP)NCOCC1=O | 7.5 ± 0.8 |
| COC1(CP)NCO/C1=C\O | 15.5 ± 0.8 |
| C=NC(CP)(OC)C(=O)CO | 15.6 ± 0.8 |
| CO[C@@]1(CP)C(=O)[C@H](O)N1C | 22.8 ± 0.8 |
| C=NC(CP)(OC)/C(O)=C\O | 24.2 ± 0.8 |

| isomer | energy |
|---|---|
| C/C(O)=N/C(=O)CC(C)C | 0.0 |
| C/C(O)=N/[C@@H]1C[C@H](C)CO1 | 16.0 ± 0.7 |
| CC(=O)/N=C/OCC(C)C | 18.1 ± 0.7 |
| CC(=O)/N=C\CC(C)CO | 21.3 ± 0.7 |
| C=C(C)CC(O)/N=C(/C)O | 24.9 ± 0.7 |

| isomer | energy |
|---|---|
| C[C@@H](Cl)C[C@@H](N)BF | 0.0 |
| C[C@@H](Cl)C[C@H](N)BF | 1.4 ± 0.6 |
| CC(Cl)CC(=[NH2+])[BH2-]F | 12.2 ± 0.6 |

| isomer | energy |
|---|---|
| CC1CC=PC1 | 0.0 |
| C/C=P\C=C\C | 17.6 ± 0.4 |
| C=CP1CC1C | 18.0 ± 0.4 |
| C=C(C)/P=C\C | 20.5 ± 0.4 |
| C=C/P=C\CC | 21.0 ± 0.4 |
| C=CC/P=C/C | 21.4 ± 0.4 |
| C=CPC(=C)C | 22.1 ± 0.4 |
| C=CC/P=C\C | 22.3 ± 0.4 |
| C=CCPC=C | 24.3 ± 0.4 |
| C=C=PC(C)C | 28.5 ± 0.4 |
| C=C=PCCC | 28.8 ± 0.4 |

| isomer | energy |
|---|---|
| FC1=C([S-])CP=[NH+]1 | 0.0 |
| FC12NP1CC2=S | 11.2 ± 2.1 |
| C=C(S)C1(F)N=P1 | 23.9 ± 2.1 |

| isomer | energy |
|---|---|
| C[C@@]1(F)C(=O)C=PC[C@@H]1F | 0.0 |
| C[C@@]1(F)C(=C=O)PC[C@@H]1F | 3.7 ± 0.7 |
| C[C@@]1(F)C(=O)C#[PH]C[C@@H]1F | 61.6 ± 0.7 |

| isomer | energy |
|---|---|
| OC/C=C\c1ccc(Cl)cc1 | 0.0 |
| Clc1ccc(CC2CO2)cc1 | 10.2 ± 0.8 |
| O/C=C\C=C1\C=CC(Cl)=CC1 | 20.4 ± 0.8 |
| ClC1=CCC2(C=CCO2)C=C1 | 22.8 ± 0.8 |